Computed reactions, easiest found (gas phase, no zero-point energy; reactants and products apart; closed-shell steps only)

Reactant: CCNS[C@]1(C)S[C@@H]1O
Product: CCNSC(C)(S)C=O
Barrier: 1.38 ± 0.03 eV
Reaction energy: -0.15 ± 0.03 eV

Reactant: CCNS[C@]1(C)S[C@@H]1O
Product: CCNSC(O)C(C)=S
Barrier: 1.50 ± 0.03 eV
Reaction energy: 0.03 ± 0.03 eV

Reactant: CCNS[C@]1(C)S[C@@H]1O
Product: CC(=S)SC=O.CCN
Barrier: 1.66 ± 0.03 eV
Reaction energy: 0.22 ± 0.03 eV

Reactant: CCNS[C@]1(C)S[C@@H]1O
Product: CCNSC(=S)C(C)O
Barrier: 2.29 ± 0.03 eV
Reaction energy: -0.26 ± 0.03 eV

Reactant: CCNS[C@]1(C)S[C@@H]1O
Product: CCNS/C(=C\O)SC
Barrier: 3.40 ± 0.09 eV
Reaction energy: 0.07 ± 0.03 eV

Reactant: COC1COC(=O)C(=O)C1
Product: COC1COC(=O)C1.[C-]#[O+]
Barrier: 2.23 ± 0.02 eV
Reaction energy: -0.23 ± 0.02 eV

Reactant: COC1COC(=O)C(=O)C1
Product: CO.O=C1C=CCOC1=O
Barrier: 2.72 ± 0.02 eV
Reaction energy: 0.62 ± 0.02 eV

Reactant: COC1COC(=O)C(=O)C1
Product: COC(C=O)CC(=O)C=O
Barrier: 2.97 ± 0.02 eV
Reaction energy: 0.71 ± 0.02 eV

Reactant: COC1COC(=O)C(=O)C1
Product: C=C(COC(=O)C=O)OC
Barrier: 3.03 ± 0.02 eV
Reaction energy: 0.62 ± 0.02 eV

Reactant: COC1COC(=O)C(=O)C1
Product: C=C(CC(=O)C(=O)O)OC
Barrier: 3.26 ± 0.02 eV
Reaction energy: -0.06 ± 0.02 eV

Reactant: COC1COC(=O)C(=O)C1
Product: COC(C=O)CC(O)=C=O
Barrier: 3.27 ± 0.02 eV
Reaction energy: 1.50 ± 0.02 eV

Reactant: COC1COC(=O)C(=O)C1
Product: C.O=C1COC(=O)C(=O)C1
Barrier: 3.94 ± 0.09 eV
Reaction energy: 0.00 ± 0.02 eV

Reactant: N=CC1=C(C=N)OC1
Product: N=CC(=O)C1=CNC1
Barrier: 1.52 ± 0.03 eV
Reaction energy: -0.31 ± 0.03 eV

Reactant: N=CC1=C(C=N)OC1
Product: N=C=C1CO/C1=C/N
Barrier: 2.01 ± 0.03 eV
Reaction energy: 0.59 ± 0.03 eV

Reactant: N=CC1=C(C=N)OC1
Product: [NH-]/C=C1/OC=C1C=[NH2+]
Barrier: 2.58 ± 0.02 eV
Reaction energy: 1.52 ± 0.09 eV

Reactant: N=CC1=C(C=N)OC1
Product: N=CC1=CO/C1=C/N
Barrier: 3.48 ± 0.03 eV
Reaction energy: 0.36 ± 0.03 eV

Reactant: CCO/C(N)=C(/F)Cl
Product: C=C.NC(=O)C(F)Cl
Barrier: 1.65 ± 0.02 eV
Reaction energy: -0.44 ± 0.02 eV

Reactant: CCO/C(N)=C(/F)Cl
Product: CCC(F)(Cl)C(N)=O
Barrier: 2.55 ± 0.03 eV
Reaction energy: -1.85 ± 0.02 eV

Reactant: CCO/C(N)=C(/F)Cl
Product: CC[OH+]/C([NH-])=C(/F)Cl
Barrier: 2.68 ± 0.02 eV
Reaction energy: 2.56 ± 0.02 eV

Reactant: CCO/C(N)=C(/F)Cl
Product: C=C.N/C(O)=C(\F)Cl
Barrier: 2.81 ± 0.02 eV
Reaction energy: 0.70 ± 0.02 eV

Reactant: CCO/C(N)=C(/F)Cl
Product: Cl.NC1=C(F)CCO1
Barrier: 4.16 ± 0.03 eV
Reaction energy: -0.05 ± 0.02 eV

Reactant: C#Cc1nson(N=O)s1.NC(N)(F)S
Product: C#C/C(=N/SON(S)N=O)NC(N)(F)S
Barrier: 1.90 ± 0.05 eV
Reaction energy: -0.16 ± 0.05 eV

Reactant: C#Cc1nson(N=O)s1.NC(N)(F)S
Product: C#CC1(SC(N)(N)F)NSON(N=O)S1
Barrier: 1.96 ± 0.05 eV
Reaction energy: -0.54 ± 0.05 eV

Reactant: N=C[C@H]1[C@@H]2CN12
Product: C=N/C=C\C=N
Barrier: 1.36 ± 0.09 eV
Reaction energy: -1.27 ± 0.02 eV

Reactant: N=C[C@H]1[C@@H]2CN12
Product: C=C/N=C/C=N
Barrier: 1.57 ± 0.02 eV
Reaction energy: -1.34 ± 0.02 eV

Reactant: N=C[C@H]1[C@@H]2CN12
Product: N/C=C\C1C=N1
Barrier: 1.92 ± 0.02 eV
Reaction energy: -0.36 ± 0.02 eV

Reactant: N=C[C@H]1[C@@H]2CN12
Product: N/C=C1\C2CN12
Barrier: 3.10 ± 0.02 eV
Reaction energy: 0.56 ± 0.02 eV

Reactant: F.N#CCCOP(=O)(O)O
Product: F.N=C1CCOP(=O)(O)O1
Barrier: 0.73 ± 0.03 eV
Reaction energy: 0.32 ± 0.03 eV

Reactant: C[Si](C)(C)COP(=O)(O)O
Product: C[Si](C)(C)OP1(O)(O)CO1
Barrier: 1.71 ± 0.03 eV
Reaction energy: 0.76 ± 0.03 eV

Reactant: C[Si](C)(C)COP(=O)(O)O
Product: C[Si](C)(C)C[OH+]P(=O)([O-])O
Barrier: 1.81 ± 0.03 eV
Reaction energy: 1.21 ± 0.03 eV

Reactant: C[Si](C)(C)COP(=O)(O)O
Product: CC[Si](C)(C)OP(=O)(O)O
Barrier: 2.63 ± 0.03 eV
Reaction energy: -1.81 ± 0.03 eV

Reactant: C[Si](C)(C)COP(=O)(O)O
Product: C[Si]1(C)COP(O)(O)(O)C1
Barrier: 2.85 ± 0.03 eV
Reaction energy: 1.25 ± 0.03 eV

Reactant: O=P(O)(O)OCCCl
Product: O=P([O-])([OH2+])OCCCl
Barrier: 1.98 ± 0.02 eV
Reaction energy: 1.40 ± 0.02 eV

Reactant: O=P(O)(O)OCCCl
Product: C=CCl.O=P(O)(O)O
Barrier: 2.07 ± 0.02 eV
Reaction energy: 0.64 ± 0.02 eV

Reactant: O=P(O)(O)OCCCl
Product: OP1(O)(O)OCC1Cl
Barrier: 2.36 ± 0.02 eV
Reaction energy: 1.44 ± 0.02 eV

Reactant: O=P(O)(O)OCCCl
Product: C=COP(=O)(O)O.Cl
Barrier: 2.69 ± 0.03 eV
Reaction energy: 0.77 ± 0.02 eV

Reactant: O=P(O)(O)OCCCl
Product: Cl.O=P1(O)OCCO1
Barrier: 2.72 ± 0.03 eV
Reaction energy: 0.61 ± 0.02 eV

Reactant: C/N=C\OCl.COC(=O)ON
Product: COC(=O)N(C)C(ON)OCl
Barrier: 1.73 ± 0.03 eV
Reaction energy: -0.85 ± 0.03 eV

Reactant: C/N=C\OCl.COC(=O)ON
Product: C=N[C@H](OCl)O[C@H](OC)ON
Barrier: 2.65 ± 0.03 eV
Reaction energy: 0.72 ± 0.03 eV

Reactant: C/N=C\OCl.COC(=O)ON
Product: C=N[C@H](OCl)O[C@@H](OC)ON
Barrier: 2.70 ± 0.03 eV
Reaction energy: 0.77 ± 0.03 eV

Reactant: N=CC(=O)ON.NCC(=O)CCl
Product: N=CC(O)(ON)O/C(=C\N)CCl
Barrier: 1.47 ± 0.04 eV
Reaction energy: 0.16 ± 0.04 eV

Reactant: N=CC(=O)ON.NCC(=O)CCl
Product: N=CC(=O)NCC(=O)CCl.NO
Barrier: 1.63 ± 0.04 eV
Reaction energy: -0.29 ± 0.04 eV

Reactant: N=CC(=O)ON.NCC(=O)CCl
Product: N=CC(O)(ON)O/C(=C/Cl)CN
Barrier: 1.64 ± 0.04 eV
Reaction energy: 0.43 ± 0.04 eV

Reactant: N=CC(=O)ON.NCC(=O)CCl
Product: N=C=C(ON)OC(O)(CN)CCl
Barrier: 2.28 ± 0.04 eV
Reaction energy: 1.26 ± 0.04 eV

Reactant: N=CC(=O)ON.NCC(=O)CCl
Product: CCl.N=CC(=O)ONC(=O)CN
Barrier: 2.77 ± 0.04 eV
Reaction energy: -0.37 ± 0.04 eV

Reactant: COCC1=C(F)B(C)CC1
Product: C=C1CCB(C)C1F.C=O
Barrier: 2.39 ± 0.03 eV
Reaction energy: 0.91 ± 0.03 eV

Reactant: COCC1=C(F)B(C)CC1
Product: C=B/C(F)=C(\CC)COC
Barrier: 2.89 ± 0.03 eV
Reaction energy: 2.11 ± 0.03 eV

Reactant: COCC1=C(F)B(C)CC1
Product: C.CB1CCC(C=O)=C1F
Barrier: 3.92 ± 0.09 eV
Reaction energy: -0.09 ± 0.03 eV

Reactant: COCC1=C(F)B(C)CC1
Product: CB1CCC2(COC2)C1F
Barrier: 3.99 ± 0.03 eV
Reaction energy: 0.50 ± 0.03 eV